Addition: 25 computed examples (gas phase, electronic energies; relative to separate molecules; closed-shell steps only; machine-learned potential, ±0.6 kcal/mol)

barrier, reaction energy in kcal/mol
BC.C#CCl>>CB/C=C/Cl  0  -62
C#CB(O)O.CBC>>CB(C)/C=C/B(O)O  7  -41
C#COC(C)=O.CBC>>C#COC(C)OB(C)C  8  -44
C#CS.C=CC(=C)C>>C=CC(C)(C)C=C=S  17  -36
C#CS.C=CC=C>>C=CC(C)C=C=S  17  -37
N#CN(F)N1NO1.N=NOC(=N)N>>N=NOC(=N)NC(=N)N(F)N1NO1  29  -24
C#CCC=C.Oc1ccccc1>>C#CCCCC1C=CC=CC1=O  37  -7
C#CNC(C)=O.c1c[nH]cn1>>CC(=O)N=C=CC1CN=CN1  39  -8
C#CCCl.c1ccoc1>>ClC=C=CC1C=COC1  42  -7
C#CC1CO1.Nc1ccccc1>>N=C1C=CC=C[C@H]1/C=C/[C@@H]1CO1  43  -11
C#CC(C)(C)C.CC(=O)O>>C=C(O)OC(=C)C(C)(C)C  46  -1
C#Cc1cccs1.C1=CCC=C1>>C#Cc1cc(C2C=CCC2)cs1  46  -21
C#CC=C.c1c[nH]cn1>>C#C[C@H](C)[C@H]1C=NC=N1  46  -8
C#C.Cl>>C=CCl  47  -31
C#CC1CC1.c1ccoc1>>C(#CC1C=CCO1)C1CC1  49  -3
C#COC(F)(F)F.c1cc[nH]c1>>C=C(OC(F)(F)F)C1C=CN=C1  49  -34
C#CC1CC1.C=CO>>C=COC(=C)C1CC1  49  -30
C#CS.c1ccncc1>>SC#CC1C=CCN=C1  51  9
C#CCCO.C=CC=C>>C#CCCOC(C)C=C  54  -13
C#CS(C)(=O)=O.C#N>>C#CS(=C)(=O)OC=N  56  43
C#CBr.C=P>>CPC#CBr  58  -35
C#Cc1ccc(C(F)(F)F)cc1.CO>>C#CC1=C[C@H](OC)[C@@H](C(F)(F)F)C=C1  65  18
C#CC1CC1.c1ccoc1>>C=C(c1ccoc1)C1CC1  77  -40
C#CCOC.O=CO>>C#CCOCC(O)O  82  -3
C#C[Si](C)(C)C.C#N>>C#C[Si](C)(C)CC=N  91  -8